Calculated start, saddle point and product (gas phase, electronic energies; ±2 kJ/mol)

C=CCC(S)C1CC1 → C=CC.S=CC1CC1 (loss of propene)

20
reactant, positions in Å
C -3.005 -0.515 0.655
C -1.779 -0.803 0.218
C -1.077 -0.051 -0.868
C 0.114 0.782 -0.368
S -0.418 2.210 0.631
C 1.153 -0.047 0.338
C 2.137 -0.826 -0.492
C 2.585 0.380 0.291
H -3.575 0.297 0.222
H -3.470 -1.086 1.445
H -1.238 -1.625 0.674
H -1.781 0.608 -1.376
H -0.687 -0.763 -1.602
H 0.583 1.249 -1.237
H -1.155 1.508 1.501
H 0.822 -0.507 1.259
H 2.442 -1.802 -0.146
H 2.068 -0.727 -1.566
H 2.813 1.281 -0.261
H 3.194 0.219 1.167

20
transition state, 167 kJ/mol above the reactant
C -2.713 -0.053 0.783
C -1.772 -0.833 0.038
C -1.116 -0.252 -1.039
C 0.170 0.896 -0.175
S -0.580 2.062 0.814
C 1.183 -0.017 0.435
C 2.096 -0.823 -0.449
C 2.634 0.357 0.311
H -3.437 0.492 0.183
H -3.164 -0.532 1.645
H -1.329 -1.709 0.499
H -1.650 0.509 -1.595
H -0.438 -0.862 -1.621
H 0.475 1.276 -1.149
H -2.009 0.827 1.161
H 0.884 -0.457 1.376
H 2.379 -1.814 -0.125
H 1.978 -0.710 -1.517
H 2.863 1.250 -0.251
H 3.275 0.174 1.158

20
product, 69 kJ/mol relative to the reactant
C -2.716 -0.466 0.525
C -1.681 -1.185 -0.278
C -1.449 -0.977 -1.573
C 0.575 1.692 0.272
S -0.596 2.500 1.044
C 1.382 0.615 0.831
C 1.897 -0.448 -0.118
C 2.846 0.558 0.420
H -3.259 0.248 -0.091
H -3.430 -1.170 0.954
H -1.088 -1.928 0.247
H -2.017 -0.244 -2.131
H -0.695 -1.535 -2.108
H 0.817 1.954 -0.760
H -2.256 0.075 1.353
H 1.137 0.316 1.839
H 1.935 -1.456 0.266
H 1.589 -0.360 -1.149
H 3.194 1.334 -0.244
H 3.544 0.261 1.187

Changing bonds at start, saddle and product (Å; atoms numbered as listed): C3–C4 1.54, 1.93, 3.82; S5–H15 1.34, 1.92, 2.96; C1–H15 2.87, 1.19, 1.09